Calculated reaction energies (gas phase, electronic energies; products in contact; closed-shell steps only)

reactant: Clc1ccc(CC=[OH+:1])[cH:2]c1
product: ClC1=C[CH2:2]C(CC=[O:1])=C[CH+]1
bonds: broken O1–H3; formed C2–H3
reaction energy: 13.1 ± 0.7 kcal/mol

reactant: [OH+]=[CH:1]Cc1ccc(Cl)[cH:3][cH:2]1
product: O[CH:1]1CC2=[C:2]1[CH2:3]C(Cl)=C[CH+]2
bonds: broken C2–H4; formed C1–C2, C3–H4
reaction energy: 31.6 ± 0.7 kcal/mol


reactant: O=[N+](CC(=[OH+])[CH2:1]CO)[O-:2]
product: O=[N+](C/C(O)=[CH:1]/CO)[OH:2]
bonds: broken C1–H3; formed O2–H3
reaction energy: 6.1 ± 0.6 kcal/mol

reactant: O=[N+](CC(=[OH+])[CH2:1][CH2:2]O)[O-:3]
product: O=[N+](CC(O)=[CH2:1])[O:3][CH2:2]O
bonds: broken C1–C2; formed C2–O3
reaction energy: 14.7 ± 0.7 kcal/mol

reactant: O=[N+](CC(=[OH+:1])[CH2:2][CH2:3][OH:4])[O-:5]
product: O=[N+](CC(=[O:1])[CH:2]=[CH2:3])[OH:5].[OH2:4]
bonds: broken O1–H6, C2–H7, C3–O4; formed O4–H6, O5–H7
reaction energy: 28.8 ± 0.6 kcal/mol

reactant: O=[N+]([CH2:1]C(=[OH+])CCO)[O-:2]
product: O=[N+](/[CH:1]=C(/O)CCO)[OH:2]
bonds: broken C1–H3; formed O2–H3
reaction energy: -5.8 ± 0.7 kcal/mol

reactant: [O-][N+:2]([CH2:1]C(=[OH+])CCO)=[O:3]
product: O=[N:2][O:3][CH2:1]C(=[OH+])CCO
bonds: broken C1–N2; formed C1–O3
reaction energy: -5.8 ± 0.6 kcal/mol

reactant: O=[N+](CC(=[OH+])C[CH2:1]O)[O-:2]
product: [O-]N(CC(=[OH+])C[CH:1]=[OH+])[OH:2]
bonds: broken C1–H3; formed O2–H3
reaction energy: 45.8 ± 2.1 kcal/mol


reactant: OB(O)[C:1](=[OH+])C[CH2:2]F
product: OB(O)[CH:1](O)C[CH+:2]F
bonds: broken C2–H3; formed C1–H3
reaction energy: 29.1 ± 0.6 kcal/mol

reactant: O[B:3](O)[C:1](=[OH+])[CH2:2][CH2:4]F
product: O[B:3](O)[CH2:2][C:1](=[OH+])[CH2:4]F
bonds: broken C1–B3, C2–C4; formed C1–C4, C2–B3
reaction energy: -7.6 ± 0.6 kcal/mol

reactant: O[B:1](C(=[OH+])C[CH2:3][F:4])[OH:2]
product: O[B-:1]1([F:4])C(=[OH+])C[CH2:3][OH+:2]1
bonds: broken C3–F4; formed B1–F4, O2–C3
reaction energy: -5.4 ± 0.6 kcal/mol

reactant: OB(O)C([CH2:1]CF)=[OH+:2]
product: OB(O)/C(=[CH:1]/CF)[OH2+:2]
bonds: broken C1–H3; formed O2–H3
reaction energy: 8.6 ± 0.6 kcal/mol

reactant: OB(O)[C:1]([CH2:2]CF)=[OH+:3]
product: FC[CH3:2].OB(O)[C:1]#[O+:3]
bonds: broken C1–C2, O3–H4; formed C2–H4
reaction energy: 2.4 ± 0.6 kcal/mol

reactant: OB(O)[C:1](C[CH2:3]F)=[OH+:2]
product: OB(O)[C@:1]1([OH2+:2])C[C@@H:3]1F
bonds: broken C3–H4; formed C1–C3, O2–H4
reaction energy: 25.8 ± 0.6 kcal/mol


reactant: CC(=[OH+:1])[CH:2](C)C
product: CC([OH2+:1])=[C:2](C)C
bonds: broken C2–H3; formed O1–H3
reaction energy: 23.7 ± 0.2 kcal/mol

reactant: CC([C:1](C)=[OH+:2])[CH3:3]
product: C[C@H]1[C@@:1](C)([OH2+:2])[CH2:3]1
bonds: broken C3–H4; formed C1–C3, O2–H4
reaction energy: 31.7 ± 0.2 kcal/mol

reactant: CC(C)[C:1]([CH3:2])=[OH+:3]
product: CC(C)[C:1]#[O+:3].[CH4:2]
bonds: broken C1–C2, O3–H4; formed C2–H4
reaction energy: 15.5 ± 0.2 kcal/mol

reactant: CC(C)C([CH3:1])=[OH+:2]
product: CC(C)C(=[CH2:1])[OH2+:2]
bonds: broken C1–H3; formed O2–H3
reaction energy: 29.8 ± 0.2 kcal/mol